Isomers, calculated energies in kcal/mol (electronic energies, gas phase; best shapes found; machine-learned potential, ±0.6 kcal/mol)

| isomer | energy |
|---|---|
| CO[C@@H]1ONC[C@@]1(C)O | 0.0 |
| CO[C@H](ON)[C@H](C)C=O | 8.1 |
| CO/C(ON)=C(\C)CO | 21.0 |
| C=C(CO)C(OC)ON | 21.5 |
| CO[C@H](ON)[C@@]1(C)CO1 | 27.2 |

| isomer | energy |
|---|---|
| N=C(F)CNN | 0.0 |
| NC1(F)CNN1 | 7.2 |
| NC1(NF)CN1 | 39.5 |
| C=NN[C-]([NH3+])F | 57.8 |

| isomer | energy |
|---|---|
| CCC1=CCC(C)(Cl)O1 | 0.0 |
| C=C(Cl)CCC(=O)CC | 4.9 |
| CCC(=O)C/C=C(\C)Cl | 5.0 |
| CCC(=O)[C@H]1C[C@]1(C)Cl | 9.3 |
| CCC1=C[CH-]C(C)(Cl)[OH+]1 | 80.8 |

| isomer | energy |
|---|---|
| C=C(C)/C(Cl)=C\O[SiH2]F | 0.0 |
| FCC1C[SiH2]OC=C1Cl | 30.3 |
| C=C(Cl)C(CF)C[SiH]=O | 47.5 |
| O=C/C(Cl)=C(/CF)C[SiH3] | 69.7 |
| C=[SiH]OC/C(Cl)=C/CF | 72.5 |

| isomer | energy |
|---|---|
| O=C(O)C(=O)CC1CCC1 | 0.0 |
| OC(O)=C1C[C@H]2CC[C@H]2O1 | 23.0 |
| O=C1OC1(O)CC1CCC1 | 28.6 |

| isomer | energy |
|---|---|
| CC1(C)C=NCN1C#CCl | 0.0 |
| C=N[C@@H]1C[C@]1(C)N=C=CCl | 9.6 |
| C[C@]12C[C@H]1NCN2C#CCl | 19.1 |
| C[C@@]12[C@H]3[C@@H](Cl)[C]N1CN[C@H]32 | 28.9 |
| CC1=CC1NCN=C=CCl | 35.5 |